Calculated start, saddle point and product (electronic energies, gas phase; from a machine-learned potential, ±0.5 kcal/mol)

CP1SC=C1F → C/P=C(\F)C=S (ring opening)

Start (Å)
C -0.617 -1.224 0.970
P 0.826 -0.089 0.936
S 1.744 -0.586 -0.957
C 0.884 0.925 -1.338
C 0.234 1.195 -0.202
F -0.551 2.240 0.068
H -0.298 -2.195 1.344
H -1.063 -1.333 -0.016
H -1.346 -0.814 1.668
H 0.958 1.460 -2.272

Saddle point (Å), 27.7 kcal/mol above the start
C -0.776 -1.128 1.273
P 0.817 -0.482 0.623
S 2.044 -0.385 -1.846
C 1.137 0.988 -1.489
C 0.277 0.803 -0.423
F -0.713 1.663 -0.126
H -0.651 -1.488 2.292
H -1.092 -1.967 0.650
H -1.551 -0.364 1.235
H 1.282 1.937 -1.991

Product (Å), 15.6 kcal/mol from the start
C -0.842 -0.860 1.528
P 0.655 -0.938 0.463
S 2.639 0.067 -2.083
C 1.239 0.777 -1.662
C 0.363 0.358 -0.589
F -0.738 1.138 -0.506
H -0.546 -1.111 2.545
H -1.553 -1.617 1.193
H -1.324 0.112 1.513
H 0.877 1.650 -2.203

Bond lengths, start to saddle to product (Å; atoms in order): P2–S3 2.16, 2.76, 3.38


CPC1OC2=C1B2 → CPC=C=[BH-]C#[O+]

Start (Å)
C -0.548 0.757 1.589
P -1.693 0.620 0.161
C -0.641 -0.347 -1.002
O 0.003 -1.561 -0.429
C 1.169 -0.955 -0.748
C 0.684 0.273 -1.333
B 2.115 0.031 -1.213
H -0.018 -0.171 1.791
H 0.167 1.553 1.392
H -1.132 1.033 2.464
H -2.426 -0.505 0.597
H -1.216 -0.636 -1.879
H 3.219 0.401 -1.385

Saddle point (Å), 10.1 kcal/mol above the start
C -0.528 1.060 1.393
P -1.702 0.621 0.061
C -0.649 -0.398 -1.006
O 0.028 -1.815 -0.010
C 1.016 -1.146 -0.533
C 0.652 0.036 -1.362
B 2.056 -0.361 -1.121
H 0.018 0.192 1.754
H 0.168 1.807 1.017
H -1.097 1.502 2.209
H -2.372 -0.459 0.669
H -1.182 -1.019 -1.719
H 3.162 -0.056 -1.382

Product (Å), -58.5 kcal/mol from the start
C -0.679 1.271 1.219
P -1.714 1.217 -0.295
C -0.810 -0.010 -1.307
O 1.527 -2.931 0.699
C 1.665 -2.001 0.056
C 0.428 -0.370 -1.091
B 1.771 -0.769 -0.787
H -0.426 0.282 1.593
H 0.242 1.806 0.994
H -1.220 1.828 1.981
H -2.706 0.324 0.173
H -1.336 -0.366 -2.189
H 2.826 -0.317 -1.076

Changing bonds at start, saddle and product (Å; atoms numbered as listed): C3–O4 1.49, 1.86, 4.24; C5–C6 1.44, 1.49, 2.35